Loss of methanethiol: 4 computed examples (electronic energies, gas phase; products apart, ions in contact; closed-shell steps only; machine-learned potential)

(barrier, reaction energy; eV)
- OB(O)C[S-] → CS.O=B[O-]: 2.51 ± 0.02, -0.10 ± 0.02
- CS[C@@](N)(S)CO[C@H](C)N → CC(N)OCC(N)=S.CS: 1.33 ± 0.03, 0.07 ± 0.03
- C=C(S)SC(C)(P)SC → C=C(S)SC(C)=P.CS: 2.25 ± 0.03, 0.79 ± 0.03
- CSC(=O)NN → CS.O=C1NN1: 3.47 ± 0.02, 2.16 ± 0.02